Calculated reactions (gas phase, no zero-point energy; products apart; ±3 kJ/mol)

reactant: CC[C@@](F)(SNC)[C@H:1]([NH2:2])[Cl:3]
product: CCC(F)(SNC)[CH:1]=[NH:2].[ClH:3]
bonds: broken C1–Cl3, N2–H4; formed Cl3–H4
barrier: 91 kJ/mol
reaction energy: +63 kJ/mol

reactant: CNS[C@@:2]([C@H](N)Cl)([CH2:1]C)[F:3]
product: CNS/[C:2](C(N)Cl)=[CH:1]/C.[FH:3]
bonds: broken C1–H4, C2–F3; formed F3–H4
barrier: 253 kJ/mol
reaction energy: +55 kJ/mol

reactant: CNS[C@@:3](F)([C@H](N)Cl)[CH2:2][CH3:1]
product: CNS[C@@H:3](F)[C@H](N)Cl.[CH2:1]=[CH2:2]
bonds: broken C1–H4, C2–C3; formed C3–H4
barrier: 450 kJ/mol
reaction energy: +131 kJ/mol